Computed reactant, transition state and product (gas phase, no zero-point energy; machine-learned potential, ±2 kJ/mol)

C/C=C(\Cl)C(=O)CC → CCC1=C(Cl)C(C)O1 (ring closure (ring of 4))

17
reactant, positions in Å
C 0.831 2.825 -1.505
C 0.927 1.614 -0.649
C -0.002 0.668 -0.481
Cl -1.536 0.745 -1.293
C 0.242 -0.505 0.426
O 1.314 -0.613 0.981
C -0.868 -1.505 0.623
C -0.482 -2.623 1.573
H 0.927 3.723 -0.893
H 1.650 2.841 -2.224
H -0.110 2.870 -2.044
H 1.836 1.450 -0.083
H -1.151 -1.894 -0.357
H -1.748 -0.962 0.975
H -1.336 -3.273 1.751
H -0.142 -2.225 2.526
H 0.328 -3.220 1.161

17
transition state, 220 kJ/mol above the reactant
C 1.190 2.385 -1.390
C 0.506 1.671 -0.284
C -0.645 0.836 -0.480
Cl -2.033 1.181 -1.426
C -0.248 -0.279 0.206
O 1.026 -0.087 0.454
C -0.995 -1.471 0.698
C -0.093 -2.523 1.325
H 1.638 3.324 -1.074
H 1.986 1.734 -1.758
H 0.501 2.550 -2.217
H 0.741 1.976 0.729
H -1.541 -1.882 -0.155
H -1.756 -1.139 1.407
H -0.681 -3.381 1.647
H 0.430 -2.119 2.188
H 0.658 -2.864 0.616

17
product, 109 kJ/mol relative to the reactant
C 1.360 1.984 -0.969
C 0.213 1.713 -0.041
C -0.929 0.863 -0.530
Cl -2.129 1.060 -1.716
C -0.582 -0.078 0.356
O 0.509 0.606 0.895
C -0.974 -1.421 0.820
C 0.162 -2.431 0.683
H 2.210 2.378 -0.417
H 1.653 1.067 -1.474
H 1.060 2.718 -1.716
H -0.085 2.585 0.538
H -1.846 -1.729 0.244
H -1.284 -1.351 1.866
H -0.143 -3.403 1.063
H 1.034 -2.100 1.243
H 0.454 -2.546 -0.360

Bond lengths, start to saddle to product (Å; atoms in order): C2-O6 2.79, 1.98, 1.48